Lowest calculated barriers found (gas phase, electronic energies; reactants and products apart; closed-shell steps only)

Reactant: CC1(O)CCNO1
Product: CC(=O)CCNO
Barrier: 174 ± 2 kJ/mol
Reaction energy: +21 ± 2 kJ/mol

Reactant: CC1(O)CCNO1
Product: C=C(O)CCNO
Barrier: 290 ± 2 kJ/mol
Reaction energy: +74 ± 2 kJ/mol

Reactant: CC1(O)CCNO1
Product: CC1=CCNO1.O
Barrier: 296 ± 2 kJ/mol
Reaction energy: +85 ± 2 kJ/mol

Reactant: CC1(O)CCNO1
Product: C/C(O)=C\CNO
Barrier: 349 ± 2 kJ/mol
Reaction energy: +75 ± 2 kJ/mol

Reactant: CC1C=C1C#N.CN(N)C=S
Product: CC1=C(C#N)C1SCN(C)N
Barrier: 103 ± 3 kJ/mol
Reaction energy: -38 ± 3 kJ/mol

Reactant: CC1C=C1C#N.CN(N)C=S
Product: CC1C=C1C(=N)NN(C)C=S
Barrier: 213 ± 3 kJ/mol
Reaction energy: -59 ± 3 kJ/mol

Reactant: NCCC1(CO)CC1
Product: C=CC(CO)CCN
Barrier: 296 ± 9 kJ/mol
Reaction energy: -13 ± 2 kJ/mol

Reactant: NCCC1(CO)CC1
Product: CC/C(=C\CN)CO
Barrier: 343 ± 9 kJ/mol
Reaction energy: -14 ± 2 kJ/mol

Reactant: NCCC1(CO)CC1
Product: CO.NCC=C1CC1
Barrier: 427 ± 2 kJ/mol
Reaction energy: +167 ± 2 kJ/mol

Reactant: NCCC1(CO)CC1
Product: C=N.CC1(CO)CC1
Barrier: 438 ± 2 kJ/mol
Reaction energy: +101 ± 2 kJ/mol

Reactant: C#CC(=N)F.CC1=C(F)NO1
Product: C[C@]12C=C=C(F)N[C@@]1(F)NO2
Barrier: 128 ± 3 kJ/mol
Reaction energy: -108 ± 3 kJ/mol

Reactant: CN[C@H](SN)[C@@H](N)OC
Product: COC=N.C[NH2+][CH-]SN
Barrier: 239 ± 3 kJ/mol
Reaction energy: +237 ± 3 kJ/mol

Reactant: CN[C@H](SN)[C@@H](N)OC
Product: CNC(C=N)SN.CO
Barrier: 254 ± 3 kJ/mol
Reaction energy: +78 ± 3 kJ/mol

Reactant: CN[C@H](SN)[C@@H](N)OC
Product: CN/C(=C\OC)SN.N
Barrier: 304 ± 3 kJ/mol
Reaction energy: +66 ± 3 kJ/mol

Reactant: CN(C)C(=O)ON=C=O
Product: CN(C)C12OC(=O)N1O2
Barrier: 166 ± 3 kJ/mol
Reaction energy: +152 ± 3 kJ/mol

Reactant: CN(C)C(=O)ON=C=O
Product: C/N=C(/OC)ON=C=O
Barrier: 360 ± 3 kJ/mol
Reaction energy: +126 ± 3 kJ/mol

Reactant: CC1=C(C(=O)O)C(=O)C1
Product: C=C1CC(=O)C1=C(O)O
Barrier: 176 ± 2 kJ/mol
Reaction energy: +63 ± 2 kJ/mol

Reactant: CC1=C(C(=O)O)C(=O)C1
Product: C=C1CC(=O)C1=C=O.O
Barrier: 251 ± 2 kJ/mol
Reaction energy: +148 ± 2 kJ/mol

Reactant: CC1=C(C(=O)O)C(=O)C1
Product: CC1=CC(=O)C1.O=C=O
Barrier: 304 ± 2 kJ/mol
Reaction energy: -16 ± 2 kJ/mol

Reactant: CC1=C(C(=O)O)C(=O)C1
Product: C[C@H]1[C@@H]2C(=O)[C@]12C(=O)O
Barrier: 364 ± 9 kJ/mol
Reaction energy: +114 ± 2 kJ/mol

Reactant: CC1=C(C(=O)O)C(=O)C1
Product: CC1=CC(O)=C1C(=O)O
Barrier: 379 ± 2 kJ/mol
Reaction energy: +148 ± 2 kJ/mol

Reactant: C/C=C1/SC1CCC
Product: CCC[C@H]1C(=S)[C@H]1C
Barrier: 175 ± 2 kJ/mol
Reaction energy: +47 ± 2 kJ/mol

Reactant: C/C=C1/SC1CCC
Product: C/C=C(S)\C=C/CC
Barrier: 226 ± 2 kJ/mol
Reaction energy: -20 ± 2 kJ/mol

Reactant: C/C=C1/SC1CCC
Product: C/C=C(S)\C=C\CC
Barrier: 228 ± 2 kJ/mol
Reaction energy: -25 ± 2 kJ/mol

Reactant: C/C=C1/SC1CCC
Product: C=CC(=S)CCCC
Barrier: 247 ± 9 kJ/mol
Reaction energy: -29 ± 2 kJ/mol

Reactant: CCC(SF)/C(C)=N/N
Product: CCC(=S)/C(C)=N/N.F
Barrier: 233 ± 3 kJ/mol
Reaction energy: -35 ± 3 kJ/mol

Reactant: CCC(SF)/C(C)=N/N
Product: CC/C(SF)=C(\C)NN
Barrier: 242 ± 3 kJ/mol
Reaction energy: +26 ± 3 kJ/mol

Reactant: CCC(SF)/C(C)=N/N
Product: C/C(=C\SF)NN.C=C
Barrier: 257 ± 3 kJ/mol
Reaction energy: +128 ± 3 kJ/mol

Reactant: CCC(SF)/C(C)=N/N
Product: CCC(F)S/C(C)=N/N
Barrier: 273 ± 3 kJ/mol
Reaction energy: -50 ± 3 kJ/mol

Reactant: CC1(C)CC(=O)C(=C=O)C1
Product: CC1(C)C=C(O)C(=C=O)C1
Barrier: 317 ± 2 kJ/mol
Reaction energy: +71 ± 2 kJ/mol

Reactant: CC1(C)CC(=O)C(=C=O)C1
Product: CC(C)(C=C=O)CC=C=O
Barrier: 329 ± 2 kJ/mol
Reaction energy: +121 ± 2 kJ/mol

Reactant: CC1(C)CC(=O)C(=C=O)C1
Product: C=C(C)CC(=C=O)C(=C)O
Barrier: 336 ± 2 kJ/mol
Reaction energy: +148 ± 2 kJ/mol

Reactant: CC1(C)CC(=O)C(=C=O)C1
Product: C=C(C)CC(=O)C(=C)C=O
Barrier: 357 ± 2 kJ/mol
Reaction energy: +99 ± 2 kJ/mol

Reactant: CC1(C)CC(=O)C(=C=O)C1
Product: CC(C)(C=C=C=O)CC=O
Barrier: 390 ± 2 kJ/mol
Reaction energy: +180 ± 2 kJ/mol

Reactant: CC1(C)CC(=O)C(=C=O)C1
Product: C=C(C)CC(=O)C(C)=C=O
Barrier: 441 ± 2 kJ/mol
Reaction energy: +73 ± 2 kJ/mol

Reactant: C=C(CCN)CC(C)C#CC
Product: C=C(CCN)CC(C)=C=CC
Barrier: 150 ± 3 kJ/mol
Reaction energy: 0 ± 3 kJ/mol

Reactant: C=C(C)OCOC(C)Cl
Product: C=COCOC(=C)C.Cl
Barrier: 180 ± 3 kJ/mol
Reaction energy: +88 ± 3 kJ/mol

Reactant: C=C(C)OCOC(C)Cl
Product: C=C(C)OCO.C=CCl
Barrier: 307 ± 3 kJ/mol
Reaction energy: +81 ± 3 kJ/mol

Reactant: C=C(C)OCOC(C)Cl
Product: C#CC.CC(Cl)OCO
Barrier: 336 ± 3 kJ/mol
Reaction energy: +120 ± 3 kJ/mol

Reactant: C=C(C)OCOC(C)Cl
Product: C=C=C.CC(Cl)OCO
Barrier: 339 ± 3 kJ/mol
Reaction energy: +126 ± 3 kJ/mol